Lowest calculated barriers found (electronic energies, gas phase; products apart, ions in contact; machine-learned potential)

{
 "reactant": "C=CC1=C([SiH2]C)CC1",
 "reactions_kj_mol": [
  {
   "product": "C/C=C1/CC/C1=[SiH]/C",
   "barrier": 158,
   "reaction_energy": 85,
   "error": 2,
   "type": "[1,5] hydrogen shift"
  },
  {
   "product": "C[Si@@H]1CC=C2CC[C@H]21",
   "barrier": 290,
   "reaction_energy": -58,
   "error": 2
  },
  {
   "product": "CC/C=C1/CCC1=[SiH2]",
   "barrier": 309,
   "reaction_energy": 123,
   "error": 3,
   "type": "[1,5] shift of a group"
  },
  {
   "product": "C1=C2CCC2[SiH2]CC1",
   "barrier": 328,
   "reaction_energy": -43,
   "error": 9
  }
 ]
}


{
 "reactant": "C=C(CC(N)(O)Br)SCO",
 "reactions_kj_mol": [
  {
   "product": "Br.C=C(CC(N)=O)SCO",
   "barrier": 22,
   "reaction_energy": -26,
   "error": 3,
   "type": "loss of hydrogen bromide"
  },
  {
   "product": "C=C(CC(=[NH2+])O)SCO.[Br-]",
   "barrier": 48,
   "reaction_energy": -23,
   "error": 3,
   "type": "dissociation"
  },
  {
   "product": "C=O.CC(=S)CC(N)(O)Br",
   "barrier": 138,
   "reaction_energy": 59,
   "error": 3,
   "type": "loss of formaldehyde"
  }
 ]
}


{
 "reactant": "CC(O)(S)NCC(=O)O",
 "reactions_kj_mol": [
  {
   "product": "CC(=O)NCC(=O)O.S",
   "barrier": 96,
   "reaction_energy": -35,
   "error": 3,
   "type": "loss of hydrogen sulfide"
  },
  {
   "product": "CC(O)([S-])[NH2+]CC(=O)O",
   "barrier": 123,
   "reaction_energy": 58,
   "error": 3,
   "type": "[1,3] hydrogen shift"
  },
  {
   "product": "CC(=S)NCC(=O)O.O",
   "barrier": 143,
   "reaction_energy": -23,
   "error": 3,
   "type": "loss of water"
  },
  {
   "product": "CC1(S)NCC(O)(O)O1",
   "barrier": 189,
   "reaction_energy": 19,
   "error": 3
  },
  {
   "product": "CC1(S)NCC(=O)O1.O",
   "barrier": 200,
   "reaction_energy": 29,
   "error": 3,
   "type": "loss of water"
  }
 ]
}